Computed reactions and barriers (gas phase, electronic energies; products apart)

reactant: C[C@:1]12[C@H](N)SC[C@H:2]1[C@H:3]2[Br:4]
product: C[C@:1]1([Br:4])[C@H](N)SC[CH:2]=[CH:3]1
bonds: broken C1–C2, C3–Br4; formed C1–Br4
barrier: 41 ± 2 kcal/mol
reaction energy: -10 ± 1 kcal/mol

reactant: C[C@:1]12[C@H](N)SC[C@H:2]1[C@H:3]2[Br:4]
product: C[C:1]1=[CH:3][C@H:2]([Br:4])CS[C@H]1N
bonds: broken C1–C2, C3–Br4; formed C2–Br4
barrier: 43 ± 2 kcal/mol
reaction energy: -12 ± 1 kcal/mol

reactant: C[C@@]12[C@@H](C[S:3][C@H:1]1[NH2:2])[C@H]2Br
product: C[C@]1([CH:1]=[NH:2])[C@@H](C[SH:3])[C@H]1Br
bonds: broken C1–S3, N2–H4; formed S3–H4
barrier: 59 ± 1 kcal/mol
reaction energy: 14 ± 1 kcal/mol

---

reactant: O=C[CH:3](C#[N:4])[S:2]C=[CH2:1]
product: O=C[CH:3]=C=[N:4][CH2:1]C=[S:2]
bonds: broken S2–C3; formed C1–N4
barrier: 34 ± 1 kcal/mol
reaction energy: 19 ± 1 kcal/mol

reactant: O=C[CH:3]([S:2]C=[CH2:1])[C:4]#[N:5]
product: O=C[CH:3]1[C:4]([CH2:1]C=[S:2])=[N:5]1
bonds: broken S2–C3; formed C1–C4, C3–N5
barrier: 53 ± 1 kcal/mol
reaction energy: 29 ± 1 kcal/mol

reactant: N#C[CH:3](C=[O:4])S[CH:2]=[CH2:1]
product: N#C[C:3]1=C[O:4][CH2:1][CH2:2]S1
bonds: broken C3–H5; formed C1–O4, C2–H5
barrier: 59 ± 1 kcal/mol
reaction energy: -12 ± 1 kcal/mol

reactant: N#C[CH:3]([S:2]C=[CH2:1])[CH:4]=O
product: C([CH3:1])=[S:2].N#C[CH:3]=[C:4]=O
bonds: broken S2–C3, C4–H5; formed C1–H5
barrier: 60 ± 1 kcal/mol
reaction energy: 14 ± 1 kcal/mol

---

reactant: ONC(C#C[OH:1])=[S:2]
product: ONC(=C=C=[O:1])[SH:2]
bonds: broken O1–H3; formed S2–H3
barrier: 28 ± 1 kcal/mol
reaction energy: -11 ± 1 kcal/mol

reactant: OC#CC(=[S:1])[NH:2]O
product: OC#C/C([SH:1])=[N:2]\O
bonds: broken N2–H3; formed S1–H3
barrier: 36 ± 1 kcal/mol
reaction energy: 4 ± 1 kcal/mol

reactant: O[C:1]#CC(=S)N[OH:2]
product: O[CH:1]=C=C([S-])[NH+]=[O:2]
bonds: broken O2–H3; formed C1–H3
barrier: 48 ± 1 kcal/mol
reaction energy: 28 ± 2 kcal/mol

reactant: O[C:1]#CC(=[S:2])[NH:3][OH:4]
product: O[C:1](=C=C1[S:2][NH:3]1)[OH:4]
bonds: broken N3–O4; formed C1–O4, S2–N3
barrier: 52 ± 1 kcal/mol
reaction energy: -10 ± 1 kcal/mol

reactant: ONC(=S)[C:2]#C[OH:1]
product: ONC(=S)[CH:2]=C=[O:1]
bonds: broken O1–H3; formed C2–H3
barrier: 62 ± 1 kcal/mol
reaction energy: -34 ± 1 kcal/mol

---

reactant: CC(F)P/[N:1]=C/[SH:2]
product: CC(F)P[NH:1]C=[S:2]
bonds: broken S2–H3; formed N1–H3
barrier: 27 ± 1 kcal/mol
reaction energy: -11 ± 1 kcal/mol

reactant: C[CH:1]([F:2])[PH:3]/N=C/S
product: C/[CH:1]=[P:3]/N=C/S.[FH:2]
bonds: broken C1–F2, P3–H4; formed F2–H4
barrier: 55 ± 1 kcal/mol
reaction energy: 7 ± 1 kcal/mol

reactant: F[CH:2]([CH3:1])[PH:3]/N=C/S
product: F/[CH:2]=[P:3]\N=C\S.[CH4:1]
bonds: broken C1–C2, P3–H4; formed C1–H4
barrier: 97 ± 1 kcal/mol
reaction energy: 22 ± 1 kcal/mol

---

reactant: C1O[C@H:4]2[C@@H:2]([Cl:1])[C@@H:3]12
product: C1O[CH:4]([Cl:1])[CH:2]=[CH:3]1
bonds: broken Cl1–C2, C3–C4; formed Cl1–C4
barrier: 14 ± 1 kcal/mol
reaction energy: -37 ± 1 kcal/mol

---

reactant: C[C@@H:4]1C(=[CH2:1])C(=N)OC[C@H:2]1[OH:3]
product: C/[CH:4]=C(\C(=N)OC[CH:2]=[O:3])[CH3:1]
bonds: broken C2–C4, O3–H5; formed C1–H5
barrier: 47 ± 1 kcal/mol
reaction energy: 8 ± 1 kcal/mol

reactant: C=C1[C@@H](C)[C@H](O)C[O:3][C:1]1=[NH:2]
product: C=C([C@@H](C)[C@H](O)C[OH:3])[C:1]#[N:2]
bonds: broken C1–O3, N2–H4; formed O3–H4
barrier: 58 ± 1 kcal/mol
reaction energy: 1 ± 1 kcal/mol

reactant: C[C@@H]1C(=[CH2:1])[C:2](=N)[O:3][CH2:4][C@H]1O
product: C[C@H](C([CH3:1])=[C:2]=N)[C@H](O)[CH:4]=[O:3]
bonds: broken C2–O3, C4–H5; formed C1–H5
barrier: 73 ± 1 kcal/mol
reaction energy: 18 ± 1 kcal/mol

reactant: C=C1C(=N)[O:1][CH2:2][C@@H:3](O)[C@@H]1C
product: C=C(C(=N)[OH:1])C(C)[C:3](O)=[CH2:2]
bonds: broken O1–C2, C3–H4; formed O1–H4
barrier: 81 ± 1 kcal/mol
reaction energy: 3 ± 1 kcal/mol

reactant: C=C1[C@@H](C)[C@H](O)[CH2:3][O:2][C:1]1=N
product: C=C([C@@H](C)[C@H](O)[CH:3]=[O:2])[CH:1]=N
bonds: broken C1–O2, C3–H4; formed C1–H4
barrier: 86 ± 1 kcal/mol
reaction energy: 7 ± 1 kcal/mol